Loss of propene, calculated (electronic energies, gas phase; products apart; closed-shell steps only)

barrier, reaction energy in kcal/mol
- BCC(=O)CC=C → BC=C=O.C=CC: 56.0 ± 0.5, 14.1 ± 0.5
- CC(C)C(C)(C)C(C)(C)Br → C=CC.CC(C)C(C)(C)Br: 101.7 ± 0.7, 16.3 ± 0.7
- [BH3-]/[NH+]=C/CC=C → C=CC.[BH3-][N+]#C: 53.7 ± 0.4, 24.7 ± 0.4
- C=CCC(=O)C(C)(O)Br → C=CC.CC(=O)C(=O)Br: 58.0 ± 0.7, 16.4 ± 0.6
- C=C=C(O)N(C)C(C)C → C=C/C(O)=N\C.C=CC: 48.7 ± 0.6, -8.0 ± 0.6
- C#COC(C)CCC=C → C#COC(=C)C.C=CC: 61.7 ± 0.4, 21.5 ± 0.4